Calculated reaction energies (electronic energies, gas phase; products apart; from a machine-learned potential, ±0.8 kcal/mol)

**NC12[BH2-][NH2+]N1CC2**
  C=N[NH2+][BH2-]C(=C)N   reaction energy -6.9 kcal/mol
  BNN1CCC1N   reaction energy -23.1 kcal/mol

* * *

**CN(C)CB(CF)C([SiH3])CS**
  C[NH+](C)C[B-]1(F)CSCC1[SiH3]   reaction energy -41.5 kcal/mol
  C=C[SiH3].CN(C)CB(S)CF   reaction energy 3.3 kcal/mol
  CB(CN(C)C)C(CS)[SiH2]F   reaction energy -56.5 kcal/mol
  C=C([SiH3])B(CF)CN(C)C.S   reaction energy 20.8 kcal/mol  (loss of hydrogen sulfide)
  C=S.CN(C)CB(CF)C[SiH3]   reaction energy 23.2 kcal/mol